Computed reactions and their energies (gas phase, electronic energies; relative to separate molecules; from a machine-learned potential, ±0.8 kcal/mol)

reaction, reaction energy (kcal/mol)
O=C/C=C\O.c1ccncc1>>O=C[C@@H]1[C@H]2C=C[C@H](N=C2)[C@@H]1O,-1.4
O=C/C=C\O.c1ccncc1>>O/C=C\C(O)c1cccnc1,-15.0
O=C/C=C\O.c1ccncc1>>O=C/C(=C\O)C1C=CCN=C1,1.1
O=C/C=C\O.c1ccncc1>>O=C=C[C@@H](O)[C@H]1CC=CC=N1,8.1